Calculated reactions, lowest barriers found (gas phase, no zero-point energy; products apart; machine-learned potential, ±0.03 eV)

From CB/C(=C/C)C(O)=C=CO

| product | reaction energy (eV) | barrier (eV) | kind |
|---|---|---|---|
| CB/C(=C/C)C(=O)/C=C/O | -1.22 | 1.51 | [1,3] hydrogen shift |
| CBC(=C/C)/C(O)=C\C=O | -1.21 | 1.61 | [1,3] hydrogen shift |
| CB/C(CC)=C(\O)C#CO | 0.12 | 1.87 | [1,5] hydrogen shift |
| C#CC(=O)/C(BC)=C\C.O | 0.27 | 1.89 | loss of water |
| CBC1(CC)C(O)=C1C=O | 0.51 | 2.15 |  |
| CBC1(CC)C(=O)/C1=C\O | 0.15 | 2.44 |  |